Isomers, calculated energies in kcal/mol (gas phase, electronic energies; best shapes found; machine-learned potential)

C=C1C=C=NC(=O)C1=O < N#C/C=C1/COC1=C=O < O=C1N=C=CC2=C1OC2
0.0, 1.0 ± 0.6, 19.2 ± 0.6

---

N#CC1=CC=CC1 < N#CC1=CCC=C1 < C=C1C=C(C#N)C1 < C=C1C=CC1C#N < N#CC1=C[C@@H]2C[C@H]12 < C1=NCC2C=CC=12
0.0, 1.4 ± 0.5, 29.2 ± 0.5, 32.4 ± 0.5, 47.7 ± 0.5, 111.7 ± 2.1

---

CC[C@@](C)(O)[C@H](F)[C@H](C)O < CCC(F)(OC)C(C)(C)O < CO[C@@H](C)[C@@H](F)C(C)(C)O
0.0, 3.3 ± 0.7, 11.0 ± 0.7

---

CC(=O)CC(C)N=C=O < CC1(C)CC=NC(=O)O1 < CC(C)=C/C=N\C(=O)O < CC1(C)C=CN=C(O)O1 < C=C(C)C/C=N\C(=O)O < CC(C)(O)/C=C\N=C=O
0.0, 4.8 ± 0.6, 8.0 ± 0.6, 8.9 ± 0.6, 13.0 ± 0.6, 14.2 ± 0.6